Computed activation energies (gas phase, electronic energies; closed-shell steps only)

product, barrier (kJ/mol)

**CC1CN2ON=C12**
CC1CN=C1N=O	51 ± 2
CC(C#N)CN=O	94 ± 9
C=NON=C=CC	184 ± 2
**CNO/C(C)=C\O**
CC(=O)C=O.CN	79 ± 2
C=N.CC(=O)CO	128 ± 2
C=C=CO.CNO	328 ± 2
**C[C@]12C[C@H](CO1)CO2**
C=C1CC(CO)CO1	270 ± 1
CC1=CC(CO)CO1	278 ± 2
C[C@@H]1C[C@@H](C=O)CO1	318 ± 2